Computed reactant, transition state and product (gas phase, no zero-point energy; machine-learned potential, ±0.7 kcal/mol)

CSCC(C)(O)C1[BH2-][NH+]1O → CSCC(C)(O)/C=[NH+]\[BH2-]O

24
reactant, positions in Å
B -0.7 2.5 -0.7
C -0.0 1.1 -0.7
N -1.1 1.4 -1.8
O -2.3 0.7 -1.8
C -0.3 -0.1 0.2
C -0.2 -1.4 -0.5
O -1.5 -0.0 0.9
C 0.8 0.1 1.3
S 0.8 -1.3 2.5
C 2.2 -2.2 1.9
H -1.6 2.7 -0.0
H -0.1 3.4 -1.2
H 0.9 1.0 -1.2
H -0.7 1.4 -2.8
H -2.9 1.4 -1.4
H -0.3 -2.2 0.2
H 0.8 -1.5 -1.0
H -0.9 -1.5 -1.3
H -2.2 -0.2 0.2
H 1.8 0.2 0.9
H 0.5 1.0 1.8
H 2.0 -2.7 0.9
H 3.1 -1.6 1.8
H 2.4 -3.0 2.6

24
transition state, 24.0 kcal/mol above the reactant
B -0.8 2.6 -0.5
C 0.1 0.8 -1.1
N -0.9 1.6 -1.5
O -2.5 0.6 -1.9
C -0.2 -0.2 0.1
C 0.0 -1.6 -0.6
O -1.5 -0.0 0.5
C 0.8 0.1 1.2
S 0.7 -1.1 2.6
C 2.1 -2.2 2.1
H -1.0 2.4 0.6
H -0.7 3.7 -0.9
H 0.8 0.5 -1.8
H -0.8 1.9 -2.5
H -3.2 1.2 -1.9
H -0.2 -2.3 0.2
H 1.0 -1.7 -0.9
H -0.7 -1.7 -1.4
H -2.1 0.0 -0.3
H 1.8 0.2 0.9
H 0.5 1.0 1.7
H 2.0 -2.7 1.2
H 3.0 -1.6 2.0
H 2.3 -2.9 2.9

24
product, -64.4 kcal/mol relative to the reactant
B -1.6 2.6 -0.7
C 0.1 0.6 -1.2
N -0.4 1.7 -1.4
O -2.7 1.7 -0.8
C -0.2 -0.4 -0.1
C -0.0 -1.8 -0.7
O -1.5 -0.3 0.4
C 0.9 -0.1 1.0
S 0.8 -1.2 2.4
C 2.2 -2.3 2.0
H -1.2 2.8 0.4
H -1.7 3.6 -1.4
H 1.0 0.3 -1.8
H 0.1 2.2 -2.2
H -3.5 2.0 -0.3
H -0.2 -2.5 0.1
H 1.0 -1.9 -1.1
H -0.7 -2.0 -1.5
H -2.0 0.4 -0.0
H 1.9 -0.0 0.6
H 0.6 0.9 1.4
H 2.0 -2.8 1.1
H 3.1 -1.7 1.9
H 2.3 -3.0 2.8

Changing bonds at start, saddle and product (Å; atoms numbered as listed): B1-C2 1.58, 2.13, 2.66; N3-O4 1.41, 1.95, 2.43; B1-O4 2.62, 3.04, 1.47


CC[C@]1(N)[C@H](C)[C@]1(C#N)CO → C=O.CC[C@@]1(N)C(=C=N)[C@H]1C (loss of formaldehyde)

25
reactant, positions in Å
C -0.1 1.2 2.3
C 0.6 1.2 1.0
C 0.8 -0.1 0.4
N 1.6 -1.0 1.2
C 0.9 -0.4 -1.1
C 0.9 0.7 -2.1
C -0.4 -0.8 -0.4
C -0.6 -2.2 -0.2
N -0.7 -3.3 0.0
C -1.7 -0.1 -0.7
O -2.2 -0.5 -1.9
H 0.5 0.7 3.1
H -0.3 2.2 2.7
H -1.1 0.7 2.3
H -0.0 1.9 0.3
H 1.5 1.7 1.1
H 1.1 -1.2 2.1
H 1.9 -1.8 0.8
H 1.5 -1.2 -1.3
H 0.5 0.4 -3.1
H 0.2 1.6 -1.8
H 1.9 1.1 -2.2
H -2.4 -0.3 0.1
H -1.6 1.0 -0.7
H -2.4 -1.4 -1.9

25
transition state, 60.5 kcal/mol above the reactant
C -0.4 1.0 2.3
C 0.4 1.2 1.0
C 0.9 -0.2 0.5
N 1.6 -0.9 1.4
C 1.2 -0.3 -1.0
C 1.3 0.9 -1.9
C -0.1 -0.8 -0.5
C -0.6 -2.1 -0.6
N -1.5 -2.9 -0.8
C -2.0 0.0 -1.1
O -2.9 -0.9 -1.3
H 0.2 0.6 3.1
H -0.8 2.0 2.7
H -1.3 0.4 2.1
H -0.1 1.7 0.3
H 1.3 1.7 1.3
H 1.1 -1.2 2.2
H 2.0 -1.8 1.0
H 2.0 -1.0 -1.2
H 1.2 0.6 -2.9
H 0.5 1.6 -1.7
H 2.3 1.4 -1.8
H -2.1 0.6 -0.2
H -1.5 0.5 -1.9
H -2.4 -2.2 -1.1

25
product, 50.4 kcal/mol relative to the reactant
C -0.4 0.9 2.3
C 0.6 1.1 1.1
C 1.0 -0.2 0.5
N 1.9 -1.0 1.4
C 1.4 -0.4 -0.9
C 1.4 0.8 -1.9
C 0.1 -1.0 -0.4
C -0.8 -1.8 -0.6
N -1.7 -2.7 -0.7
C -2.6 0.5 -1.2
O -3.4 -0.4 -1.4
H 0.2 0.4 3.1
H -0.7 1.8 2.6
H -1.2 0.2 2.0
H 0.0 1.6 0.3
H 1.4 1.7 1.3
H 1.3 -1.3 2.2
H 2.2 -1.8 1.0
H 2.2 -1.1 -1.1
H 1.3 0.4 -2.9
H 0.6 1.5 -1.7
H 2.3 1.4 -1.8
H -2.4 0.9 -0.2
H -2.0 0.9 -2.0
H -2.6 -2.4 -1.0

Bond lengths, start to saddle to product (Å; atoms in order): C7-C10 1.51, 2.19, 3.19; O11-H25 0.96, 1.42, 2.18; N9-H25 3.20, 1.14, 1.02